Calculated reaction energies (gas phase, electronic energies; reactants and products apart; closed-shell steps only; ±0.6 kcal/mol)

CCO[C:1](OC)=[O:2].[SH2:3] → CCO[C:1](OC)([OH:2])[SH:3] (addition): broken S3–H4; formed C1–S3, O2–H4; reaction energy +13.0 kcal/mol

CCO[C:1](=O)[O:2]C.[SH2:3] → CCO[C:1](=O)[SH:3].C[OH:2] (exchange): broken C1–O2, S3–H4; formed C1–S3, O2–H4; reaction energy +8.3 kcal/mol

CC[O:1][C:2](=O)OC.[SH2:3] → CC[OH:1].CO[C:2](=O)[SH:3] (exchange): broken O1–C2, S3–H4; formed O1–H4, C2–S3; reaction energy +8.2 kcal/mol

C[C@@H]1N=C[C@@H:1]([F:2])[CH2:3]O1 → CC1N=C[CH:1]=[CH:3]O1.[FH:2] (loss of hydrogen fluoride): broken C1–F2, C3–H4; formed F2–H4; reaction energy +4.6 kcal/mol

C[C@@H:1]1N=C[C@@H:2](F)[CH2:3][O:4]1 → C/[CH:1]=N/C=[CH:2]/F.[CH2:3]=[O:4] (retro-[4+2] cycloaddition): broken C1–O4, C2–C3; reaction energy +33.7 kcal/mol

C[C@@H:1]1N=C[C@@H:2]([F:3])CO1 → C[C:1]1=NC=[CH:2]CO1.[FH:3] (loss of hydrogen fluoride): broken C1–H4, C2–F3; formed F3–H4; reaction energy +1.1 kcal/mol

F[C@@H]1C=[N:3][C@@H:2]([CH3:1])OC1 → FC(C=[NH:3])CO[CH:2]=[CH2:1] (rearrangement): broken C1–H4, C2–N3; formed N3–H4; reaction energy +19.6 kcal/mol

C[C@@H:1]1N=C[C@@H:2](F)C[O:3]1 → C/[CH:1]=N\C=[C:2](\F)C[OH:3] (rearrangement): broken C1–O3, C2–H4; formed O3–H4; reaction energy +13.0 kcal/mol

CC(CCCN)C/C([NH2:1])=[CH:2]\F → CC(CCCN)CC(=[NH:1])[CH2:2]F ([1,3] hydrogen shift): broken N1–H3; formed C2–H3; reaction energy -3.0 kcal/mol

CC(C/C(N)=C\F)C[CH2:1][CH2:2][NH2:3] → CC(C/C(N)=C\F)C[CH:1]=[CH2:2].[NH3:3] (loss of ammonia): broken C1–H4, C2–N3; formed N3–H4; reaction energy +14.8 kcal/mol

C[CH2:4][O:3][CH:2](NO)C(O)=[CH2:1] → C[CH:4]=[O:3].ON/[CH:2]=C(\O)[CH3:1] (loss of acetaldehyde): broken C2–O3, C4–H5; formed C1–H5; reaction energy +6.9 kcal/mol

C=[C:1](O)[CH:2](OCC)[NH:3][OH:4] → C=[C:1](O)/[N:3]=[CH:2]\OCC.[OH2:4] (loss of water): broken C1–C2, N3–O4, N3–H5; formed C1–N3, O4–H5; reaction energy -25.7 kcal/mol

CCOC(N[OH:3])[C:2](O)=[CH2:1] → CCO[C@H]1N[O:3][C@:2]1(O)[CH3:1] (rearrangement): broken O3–H4; formed C1–H4, C2–O3; reaction energy -0.2 kcal/mol

C=C(O)[CH:1](OCC)[NH:2][OH:3] → C=C(O)[C:1](OCC)=[NH:2].[OH2:3] (loss of water): broken C1–H4, N2–O3; formed O3–H4; reaction energy -37.7 kcal/mol

CCOC(NO)C(=[CH2:1])[OH:2] → CCOC(NO)C([CH3:1])=[O:2] ([1,3] hydrogen shift): broken O2–H3; formed C1–H3; reaction energy -10.2 kcal/mol